Isomers, calculated energies in kJ/mol (gas phase, electronic energies; best shapes found; machine-learned potential)

CC#CCC(N)=O  0
CC#CCC(=N)O  48 ± 2
CC1=CC1C(N)=O  74 ± 2
CC#C/C=C(\N)O  74 ± 2

---

CC1(C)CC(=O)CC(=O)O1  0
CC1(C)CC(O)=CC(=O)O1  12 ± 2
CC(C)=CC(=O)CC(=O)O  29 ± 2
CC1(C)C=C(O)CC(=O)O1  38 ± 2
C=C(C)CC(=O)CC(=O)O  41 ± 2
CC(C)(O)CC(=O)C=C=O  90 ± 2
C=C(O)OC(C)(C)C=C=O  197 ± 2

---

O=C1CC(F)=CO1  0
O=C/C(F)=C1\CO1  203 ± 2
FC1=COC12CO2  286 ± 2

---

CCC1[SiH2]CCN1C  0
CCC(=[SiH2])N(C)CC  150 ± 2
CCC1[SiH-]CC[NH+]1C  169 ± 2
CCC1[SiH2][CH-]C[NH+]1C  219 ± 2
CCC1[SiH2]C[CH-][NH+]1C  235 ± 2

---

CPC(=O)F  0
O=C(F)CP  3 ± 2
C=C(O)PF  21 ± 2
OC1(F)CP1  108 ± 2

---

C[C@@H]1C[C@H](C)OC[C@H]1N  0
CO[C@@H](C)C[C@@H](C)C=N  82 ± 3
COC(C)C/C(C)=C/N  87 ± 3
CO[C@@H](C)C[C@H](C)C=N  89 ± 3

---

CC(=O)C(=O)C=C=N  0
CC(=O)c1ccno1  13 ± 2
C=C(O)c1ccno1  56 ± 2

---

CC(=O)CC(C)(Br)C(=N)Cl  0
CC1=C[C@@](C)(Br)[C@@](N)(Cl)O1  14 ± 3
C=C1C[C@@](C)(Br)[C@@](N)(Cl)O1  17 ± 3
C=C(O)CC(C)(Br)C(=N)Cl  47 ± 3

---

C=C(SCOC)N1CCSC1  0
C=CSCNC(=C)SCOC  48 ± 3
COCS[C@@]1(C)[C@H]2CN1CS2  62 ± 3
C=C(SCOC)N(C)CC=S  78 ± 3
C=C([S-])[N+]1(COC)CCSC1  80 ± 3

---

COCc1cc(P(C)C)on1  0
COCC1=CC2(CP2C)ON1  169 ± 3
COCC(C#CP(C)C)N=O  250 ± 3